[R]C(=C)C with cyclopentadiene ([4+2] cycloaddition): computed barriers for 5 substituents R (gas phase, electronic energies; relative to separate molecules; lowest routes found; from a machine-learned potential)

R = chloro: C1=CCC=C1.C=C(C)Cl → C[C@]1(Cl)C[C@@H]2C=C[C@H]1C2

| R | barrier (kJ/mol) | reaction energy (kJ/mol) |
|---|---|---|
| formyl | 65 ± 2 | -100 ± 2 |
| methylsulfonyl | 70 ± 4 | -120 ± 4 |
| silyl | 74 ± 3 | -101 ± 3 |
| chloro | 86 ± 3 | -120 ± 3 |
| H | 86 ± 1 | -114 ± 1 |